Calculated reactions (gas phase, no zero-point energy; closed-shell steps only; machine-learned potential)

C[O:1][C@:2]1([PH:3]C)C[C@@H](C)C1 → CC1C[C:2](=[P:3]C)C1.C[OH:1] (loss of methanol): broken O1–C2, P3–H4; formed O1–H4; barrier 237 ± 3 kJ/mol

CO[C@:1]1([PH:2]C)C[C@@H](C)[CH2:3]1 → CO/[C:1](CC(C)[CH3:3])=[P:2]\C (rearrangement): broken C1–C3, P2–H4; formed C3–H4; barrier 322 ± 3 kJ/mol


C[C@@H]1C[C@@H:1]([Cl:2])[CH2:3]CO[C@@H]1C → C[C@@H]1C[CH:1]=[CH:3]CO[C@@H]1C.[ClH:2] (loss of hydrogen chloride): broken C1–Cl2, C3–H4; formed Cl2–H4; barrier 232 ± 3 kJ/mol

C[C@H]1C[C@H](Cl)CC[O:1][C@H:2]1[CH3:3] → C[C@@H](C[C@H](Cl)CC[OH:1])[CH:2]=[CH2:3] (rearrangement): broken O1–C2, C3–H4; formed O1–H4; barrier 289 ± 3 kJ/mol

C[C@@H]1C[C@@H](Cl)[CH2:1][CH2:2][O:3][C@@H]1C → C[C@H](C[C@@H](Cl)[CH:1]=[CH2:2])[C@@H](C)[OH:3] (rearrangement): broken C1–H4, C2–O3; formed O3–H4; barrier 301 ± 3 kJ/mol

C[C@@H:1]1C[C@@H](Cl)CC[O:2][C@@H:3]1C → C/[C:1](CC(Cl)CC[OH:2])=[CH:3]/C (rearrangement): broken C1–H4, O2–C3; formed O2–H4; barrier 320 ± 3 kJ/mol

C[C@H]1C[C@H](Cl)C[CH2:1][O:2][C@H:3]1C → C[C@@H](C[C@H](Cl)C[CH:1]=[O:2])[CH2:3]C (rearrangement): broken C1–H4, O2–C3; formed C3–H4; barrier 384 ± 9 kJ/mol

C[C@H]1C[C@H](Cl)C[CH2:1][O:2][C@H:3]1C → C[C@@H](C[C@H](Cl)C[CH3:1])[C:3](C)=[O:2] (rearrangement): broken C1–O2, C3–H4; formed C1–H4; barrier 389 ± 9 kJ/mol


C=C(C)/C(Cl)=C1/C[CH:2]2[BH2-:1][O+:3]12 → C=C(C)/C(Cl)=C1/C[CH2:2][BH:1][O:3]1 (rearrangement): broken B1–H4, C2–O3; formed C2–H4; barrier 66 ± 3 kJ/mol

C=C(C)/C(Cl)=[C:3]1/C[CH:2]2[BH2-:1][O+:4]21 → C=C(C)/C(Cl)=[C:3]1/C[CH:2]1[O:4][BH2:1] (rearrangement): broken B1–C2, C3–O4; formed C2–C3; barrier 217 ± 3 kJ/mol


C[N:1]1SCC1(O)C(=O)[OH:2] → C[NH+:1]1SCC1(O)C(=O)[O-:2] ([1,4] hydrogen shift): broken O2–H3; formed N1–H3; barrier 41 ± 3 kJ/mol

C[N:1]1SC[C:2]1(C(=O)O)[OH:3] → C[NH:1]SC[C:2](C(=O)O)=[O:3] (rearrangement): broken N1–C2, O3–H4; formed N1–H4; barrier 153 ± 3 kJ/mol

CN1SC[C:1]1([OH:2])[C:3](=O)[OH:4] → CN1SC[C:1]1=[O:2].[O+]#[C-:3].[OH2:4] (fragmentation): broken C1–C3, O2–H5, C3–O4; formed O4–H5; barrier 212 ± 3 kJ/mol

CN1SCC1([OH:1])[C:2](O)=[O:3] → CN1SCC12[O:1][C:2]2(O)[OH:3] (rearrangement): broken O1–H4; formed O1–C2, O3–H4; barrier 219 ± 3 kJ/mol

OC([C:3]1(O)CS[N:2]1[CH3:1])=[O:4] → OC(=[C:3](O)CS[N:2]=[CH2:1])[OH:4] (rearrangement): broken C1–H5, N2–C3; formed O4–H5; barrier 240 ± 3 kJ/mol